Computed activation energies (electronic energies, gas phase; relative to separate molecules)

Reactions of C#CCC=C.CCO
  C=CCC(=C)OCC   Ea = 47.4 ± 0.3 kcal/mol
  C=CC/C=C/OCC   Ea = 50.7 ± 0.4 kcal/mol
  C#CCC(C)OCC   Ea = 51.8 ± 0.3 kcal/mol
  C#CCCCOCC   Ea = 55.5 ± 0.3 kcal/mol
  C=CC/C=C\OCC   Ea = 76.1 ± 0.3 kcal/mol
  C=CCC(=C)CCO   Ea = 79.8 ± 0.3 kcal/mol

Reactions of C=Cc1ccc([N+](=O)[O-])cc1.C=[O+][O-]
  O=[N+]([O-])c1ccc(C2COOC2)cc1   Ea = -1.7 ± 1.0 kcal/mol
  O=[N+]([O-])c1ccc(C2CCOO2)cc1   Ea = -0.8 ± 1.0 kcal/mol
  C=C[C@]12C=CC([N+](=O)[O-])=C[C@H]1COO2   Ea = 7.5 ± 1.0 kcal/mol
  C=CC1=C[C@H]2OOC[C@@]2([N+](=O)[O-])C=C1   Ea = 7.9 ± 1.0 kcal/mol
  C=C[C@]12C=CC([N+](=O)[O-])=C[C@H]1OOC2   Ea = 10.5 ± 1.0 kcal/mol

Reactions of C=CC1CO1.C=[O+][O-]
  C1OOCC1C1CO1   Ea = -1.6 ± 0.3 kcal/mol
  C1C[C@H]([C@H]2CO2)OO1   Ea = -1.5 ± 0.3 kcal/mol
  C1C[C@H]([C@@H]2CO2)OO1   Ea = 0.0 ± 0.3 kcal/mol
  C1O[C@H]1[C@H]1CO1.C=O   Ea = 23.1 ± 2.0 kcal/mol

Reactions of C=CCl.C=[O+][O-]
  ClC1COOC1   Ea = 0.4 ± 0.5 kcal/mol
  ClC1CCOO1   Ea = 0.6 ± 0.4 kcal/mol
  C=O.ClC1CO1   Ea = 10.6 ± 0.5 kcal/mol

Reactions of C=Cc1ccc(C(F)(F)F)cc1.O=CO
  CC(OC=O)c1ccc(C(F)(F)F)cc1   Ea = 35.0 ± 1.1 kcal/mol
  O=COCCc1ccc(C(F)(F)F)cc1   Ea = 38.0 ± 1.1 kcal/mol
  O=C(O)C/C=C1\C=CC(C(F)(F)F)=CC1   Ea = 77.9 ± 1.1 kcal/mol

Reactions of C=CCF.O=CO
  CC(CF)OC=O   Ea = 34.3 ± 0.5 kcal/mol
  O=COCCCF   Ea = 36.5 ± 0.5 kcal/mol
  OC(O)C/C=C/F   Ea = 42.2 ± 0.5 kcal/mol
  OC(O)C/C=C\F   Ea = 43.3 ± 0.5 kcal/mol
  C=CCOC(O)F   Ea = 50.2 ± 0.5 kcal/mol
  OCOC/C=C/F   Ea = 57.9 ± 0.5 kcal/mol
  OCOC/C=C\F   Ea = 58.2 ± 0.5 kcal/mol
  O=CCC(O)CF   Ea = 59.2 ± 0.5 kcal/mol
  O[C@H]1OC[C@H]1CF   Ea = 59.5 ± 0.5 kcal/mol

Reactions of C=CC(C)(C)C.O=CO
  CC(OC=O)C(C)(C)C   Ea = 32.1 ± 0.4 kcal/mol
  CC(C)(C)CCOC=O   Ea = 37.8 ± 0.4 kcal/mol
  CC(C)(C)C(O)CC=O   Ea = 55.7 ± 0.4 kcal/mol
  C=CC(C)(C)CC=O.O   Ea = 81.7 ± 0.4 kcal/mol
  C=CC(C)(C)CC(O)O   Ea = 81.8 ± 0.4 kcal/mol

Reactions of C=COC(C)=O.O=CO
  CC(=O)OC(C)OC=O   Ea = 29.1 ± 0.4 kcal/mol
  C=COC(C)(O)OC=O   Ea = 39.9 ± 0.4 kcal/mol
  CC(=O)OCCOC=O   Ea = 42.3 ± 0.4 kcal/mol
  C=COC(=C)OC(O)O   Ea = 46.1 ± 0.4 kcal/mol

Reactions of C=CN.O=CO
  CC(N)OC=O   Ea = 15.2 ± 0.4 kcal/mol
  N=CCC(O)O   Ea = 23.1 ± 0.4 kcal/mol
  NC(O)CC=O   Ea = 42.1 ± 0.4 kcal/mol
  C=CNC=O.O   Ea = 43.1 ± 0.4 kcal/mol
  NCCOC=O   Ea = 43.9 ± 0.4 kcal/mol

Reactions of C=Cc1ccco1.O=CO
  CC(OC=O)c1ccco1   Ea = 34.2 ± 0.5 kcal/mol
  C=CC1(OC=O)CC=CO1   Ea = 36.6 ± 0.4 kcal/mol
  C=C[C@]12C=C[C@H](O1)[C@H](O)O2   Ea = 37.8 ± 0.4 kcal/mol
  O[C@H]1CC=C2OC=C[C@H]2O1   Ea = 39.3 ± 0.4 kcal/mol
  C=CC1=CCC(OC=O)O1   Ea = 39.5 ± 0.4 kcal/mol
  O[C@H]1OCC=C2OC=C[C@H]21   Ea = 40.4 ± 0.4 kcal/mol
  O=COCCc1ccco1   Ea = 40.6 ± 0.4 kcal/mol
  O[C@H]1CC=C2OC=C[C@@H]2O1   Ea = 40.9 ± 0.4 kcal/mol
  C/C=C1/OC=CC1C(=O)O   Ea = 47.2 ± 0.5 kcal/mol
  O=C(O)C/C=C1\CC=CO1   Ea = 48.4 ± 0.4 kcal/mol

Reactions of C=CC(F)F.O=CO
  O=COCCC(F)F   Ea = 35.9 ± 0.6 kcal/mol
  CC(OC=O)C(F)F   Ea = 36.6 ± 0.6 kcal/mol
  OC(O)CC=C(F)F   Ea = 50.3 ± 0.6 kcal/mol
  OC(F)OC/C=C/F   Ea = 53.8 ± 0.6 kcal/mol
  OCOCC=C(F)F   Ea = 62.5 ± 0.6 kcal/mol

Reactions of C=COc1ccccc1.O=CO
  CC(OC=O)Oc1ccccc1   Ea = 24.2 ± 0.5 kcal/mol
  O=COCCOc1ccccc1   Ea = 43.7 ± 0.5 kcal/mol
  C=COC1(OC=O)C=CC=CC1   Ea = 47.2 ± 0.5 kcal/mol
  C=COC1=CC(OC=O)CC=C1   Ea = 49.8 ± 0.6 kcal/mol